Lowest calculated barriers found (gas phase, electronic energies; products apart; closed-shell steps only; from a machine-learned potential)

From C=N[SiH]1CN=CNSS1

| product | barrier (kcal/mol) | reaction energy (kcal/mol) |
|---|---|---|
| C=N[SiH]1CN=CNS1=S | 30 ± 1 | 23 ± 1 |
| C=N[Si]1(S)CN=CNS1 | 63 ± 1 | -13 ± 1 |
| C=N/C=N\SS[SiH2]N=C | 81 ± 1 | 26 ± 1 |

From C[Si@@H]1OP(S)[C@]2(Cl)[C@@H](O)N12

| product | barrier (kcal/mol) | reaction energy (kcal/mol) |
|---|---|---|
| C[Si@H](O)N1[C@H](O)[C@@]1(Cl)P=S | 39 ± 1 | 20 ± 1 |
| C[Si@@H]1OP(S)[C@@H](Cl)N1C=O | 42 ± 1 | -31 ± 1 |

From CS(=O)CS(N)(=O)=O

| product | barrier (kcal/mol) | reaction energy (kcal/mol) |
|---|---|---|
| C[S+](O)C=S(N)(=O)[O-] | 47 ± 1 | 20 ± 1 |
| CS(=O)CS(=N)(=O)O | 50 ± 1 | 28 ± 1 |
| [CH2-][S+](O)CS(N)(=O)=O | 53 ± 1 | 31 ± 1 |
| C=S(N)(=O)O.C=S=O | 58 ± 1 | 61 ± 1 |
| CS(=O)C=S(N)(=O)O | 65 ± 1 | 40 ± 1 |
| [CH2-][S+]1CS(N)(=O)(O)O1 | 82 ± 1 | 75 ± 1 |

From C=C1C=C(O)CCC1C

| product | barrier (kcal/mol) | reaction energy (kcal/mol) |
|---|---|---|
| C=C1CC(=O)CCC1C | 61 ± 1 | -5 ± 1 |
| CC1=CC(O)=CCC1C | 73 ± 1 | 2 ± 1 |
| C[C@@]12C=C(O)CC[C@@H]1C2 | 77 ± 2 | 11 ± 1 |
| CC1=CC(=O)CCC1C | 80 ± 1 | -11 ± 1 |
| C=C(C=C=O)C(C)CC | 91 ± 1 | 17 ± 1 |
| C=C1C=C=CCC1C.O | 91 ± 1 | 61 ± 1 |